Calculated reaction path (electronic energies, gas phase; ±0.8 kcal/mol)

C=C(N=N)[Si](N)(CC#N)[SiH2]O → CC1=NN[Si@H](O)[Si@@]1(N)CC#N

21
reactant, positions in Å
C -2.663 0.205 -0.786
C -1.630 -0.286 -0.088
N -1.945 -1.326 0.834
N -0.944 -1.645 1.518
Si 0.163 0.275 -0.208
N 0.266 1.729 -1.093
C 1.052 -1.128 -1.145
C 0.652 -1.064 -2.540
N 0.287 -0.925 -3.630
Si 1.079 0.548 1.903
O 2.026 1.903 1.787
H -2.521 1.014 -1.489
H -3.658 -0.198 -0.650
H -1.239 -2.385 2.164
H 0.171 1.756 -2.095
H 0.835 2.482 -0.747
H 2.133 -1.001 -1.075
H 0.788 -2.098 -0.726
H 0.047 0.730 2.947
H 1.897 -0.630 2.271
H 2.482 2.209 2.571

21
transition state, 49.5 kcal/mol above the reactant
C -2.243 0.651 0.292
C -1.458 -0.444 -0.052
N -1.497 -1.372 0.956
N -0.384 -1.295 1.640
Si 0.251 0.147 -0.635
N 0.268 1.559 -1.570
C 1.150 -1.179 -1.654
C 0.878 -1.003 -3.070
N 0.628 -0.776 -4.177
Si 0.647 0.237 1.682
O 0.722 1.168 3.051
H -2.259 1.537 -0.327
H -3.016 0.552 1.044
H -0.363 -1.988 2.382
H 0.255 1.536 -2.577
H 0.102 2.474 -1.194
H 2.225 -1.101 -1.484
H 0.826 -2.169 -1.333
H -0.932 1.058 1.343
H 1.963 -0.463 1.838
H 1.518 1.036 3.570

21
product, -38.1 kcal/mol relative to the reactant
C -2.518 0.051 -0.390
C -1.229 -0.250 0.315
N -1.304 -0.940 1.403
N -0.096 -1.225 2.069
Si 0.482 0.304 -0.274
N 0.717 1.920 -0.754
C 0.936 -0.782 -1.760
C 0.192 -0.323 -2.921
N -0.427 0.115 -3.797
Si 1.356 -0.342 1.760
O 1.639 1.002 2.664
H -2.496 -0.318 -1.418
H -3.350 -0.406 0.140
H -0.296 -1.787 2.878
H 0.318 2.269 -1.611
H 0.817 2.647 -0.066
H 2.003 -0.706 -1.965
H 0.692 -1.824 -1.553
H -2.680 1.129 -0.445
H 2.482 -1.279 1.922
H 2.044 0.906 3.526

Changing bonds at start, saddle and product (Å; atoms numbered as listed): Si10-H19 1.48, 1.81, 4.83; C1-H19 4.64, 1.73, 1.09; N4-Si10 3.01, 1.85, 1.73